Isomers by computed energy, kJ/mol (gas phase, electronic energies; best shapes found; ±2 kJ/mol)

| isomer | energy |
|---|---|
| CCC(=O)C(F)CC | 0 |
| C/C=C\C(O)(F)CC | 25 |
| C/C=C(/F)C(O)CC | 62 |
| CC[C@@H]1O[C@]1(F)CC | 75 |

| isomer | energy |
|---|---|
| C=CCC1CC=CC(=O)C1 | 0 |
| O=C1C=CCC(C2CC2)C1 | 22 |
| C=C(C/C=C\C=O)C1CC1 | 140 |
| O=C1[C@@H]2[C@H]1CC[C@H]2C1CC1 | 147 |
| C=CCC(C=C=O)C1CC1 | 153 |

| isomer | energy |
|---|---|
| CC(=S)/N=C(/C)O | 0 |
| CC(=O)/N=C(\C)S | 13 |
| C=C(S)/N=C(/C)O | 56 |
| CC1(O)CC(S)=N1 | 98 |

| isomer | energy |
|---|---|
| C[C@@H]1NCC(=O)[C@H]1N | 0 |
| NC1CCNCC1=O | 1 |
| C[C@H]1[C@H](N)C(=O)[C@@H]1N | 53 |
| C=CC(N)C(=O)CN | 59 |
| C=CC(N)/C(O)=C\N | 100 |

| isomer | energy |
|---|---|
| CN1C=CC1=C=S | 0 |
| S=CC1=CC2CN12 | 8 |
| CN=C=CC1=CS1 | 31 |
| CN1C2=CC21C=S | 164 |
| C=[N+]1[C-]2CC21C=S | 176 |

| isomer | energy |
|---|---|
| O=C1C=CCC(CF)C1 | 0 |
| OC1=CC=CC(CF)C1 | 45 |
| OC1=CC(CF)CC=C1 | 52 |
| C=C(CF)C/C=C\C=O | 122 |
| C=C(O)/C=C\C=C\CF | 125 |
| C=CCC(C=C=O)CF | 128 |
| C=C(O)/C=C\C/C=C\F | 144 |